Lowest calculated barriers found (electronic energies, gas phase; reactants and products apart; machine-learned potential, ±3 kJ/mol)

From Cc1csn(C)oo1

| product | barrier (kJ/mol) | reaction energy (kJ/mol) | kind |
|---|---|---|---|
| CC(=O)/C=[S+]\N(C)[O-] | 18 | -171 | ring opening |

From C1=CCC=C1.O=C(F)CCCO

| product | barrier (kJ/mol) | reaction energy (kJ/mol) | kind |
|---|---|---|---|
| OCCC[C@@]1(F)O[C@@H]2C=C[C@H]1C2 | 122 | +4 | [4+2] cycloaddition |
| OCC/C=C(/F)OC1C=CCC1 | 182 | +54 | addition |
| OCC/C=C(\F)OC1C=CCC1 | 185 | +58 | addition |
| O=C(F)[C@@H](CCO)[C@@H]1C=CCC1 | 191 | -75 | addition |
| O=C(CCCO)[C@@H]1C=C[C@H](F)C1 | 203 | -27 |  |

From C=C(C=S)CO.FC1CN1Cl

| product | barrier (kJ/mol) | reaction energy (kJ/mol) | kind |
|---|---|---|---|
| OC/C(=C/S)C[C@@H]1[C@@H](F)N1Cl | 175 | -88 | addition |
| C/C(=C\S[C@@H]1[C@H](F)N1Cl)CO | 214 | -73 | addition |

From CO.O=C(F)Cc1cccs1

| product | barrier (kJ/mol) | reaction energy (kJ/mol) | kind |
|---|---|---|---|
| COC(=O)Cc1cccs1.F | 111 | -45 |  |
| COC(O)(F)Cc1cccs1 | 150 | -43 | addition |
| COC1CC=C(CC(=O)F)S1 | 251 | 0 | addition |
| COC1C=C(CC(=O)F)SC1 | 253 | +14 | addition |

From Cl.O=C(O)CCC(=O)F

| product | barrier (kJ/mol) | reaction energy (kJ/mol) | kind |
|---|---|---|---|
| O=C(F)CCC(O)(O)Cl | 133 | +23 | addition |
| O.O=C(F)CCC(=O)Cl | 151 | +41 |  |
| O=C(O)CCC(O)(F)Cl | 156 | +6 | addition |

From C1=CCC=C1.CC(C)(C)CC(=O)F

| product | barrier (kJ/mol) | reaction energy (kJ/mol) | kind |
|---|---|---|---|
| CC(C)(C)CC(O)(F)C1C=CC=C1 | 163 | -15 | addition |
| CC(C)(C)CC(O)(F)C1=CCC=C1 | 327 | -18 | addition |

From CP(C)CC(=O)F.CS

| product | barrier (kJ/mol) | reaction energy (kJ/mol) | kind |
|---|---|---|---|
| CSC(=O)CP(C)C.F | 137 | -24 |  |
| CSC(O)(F)CP(C)C | 179 | -8 | addition |
| C.CSP(C)CC(=O)F | 334 | -55 |  |

From C=C[C@@]1(CN=C)C[C@@H](C)C1=O

| product | barrier (kJ/mol) | reaction energy (kJ/mol) | kind |
|---|---|---|---|
| C=NCC/C=C1\CC(C)C1=O | 176 | -5 | [3,3] sigmatropic shift |
| C=C[C@@]1(CN=C)C[C@]1(C)C=O | 291 | +43 |  |
| C=C=C(CN=C)CC(C)C=O | 311 | +63 |  |